Calculated reaction path (gas phase, electronic energies; machine-learned potential, ±0.6 kcal/mol)

CC(N)(F)C(C)(C)CF → CC(=N)C(C)(C)CF.F (loss of hydrogen fluoride)

Reactant (Å):
C -0.3 1.8 1.0
C 0.2 0.4 0.9
N 1.6 0.4 1.0
F -0.3 -0.4 2.0
C -0.2 -0.4 -0.4
C 0.3 0.4 -1.6
C 0.5 -1.8 -0.4
C -1.7 -0.7 -0.4
F -2.4 0.5 -0.6
H -1.4 1.7 1.0
H -0.0 2.2 2.0
H 0.0 2.4 0.2
H 2.1 -0.5 1.1
H 1.9 1.0 1.9
H 1.3 0.6 -1.6
H -0.3 1.3 -1.8
H 0.1 -0.3 -2.5
H 0.1 -2.4 -1.2
H 0.3 -2.3 0.6
H 1.6 -1.7 -0.5
H -2.0 -1.2 0.5
H -1.9 -1.3 -1.3

Transition state (Å), 40 kcal/mol above it:
C -0.3 1.9 0.9
C 0.4 0.5 0.7
N 1.4 0.2 1.5
F -0.4 -1.3 2.1
C -0.1 -0.3 -0.5
C 0.2 0.5 -1.7
C 0.7 -1.7 -0.5
C -1.5 -0.6 -0.4
F -2.3 0.5 -0.6
H -1.3 1.7 1.2
H 0.2 2.4 1.7
H -0.3 2.5 0.0
H 1.4 -0.8 1.6
H 1.6 0.8 2.3
H 1.3 0.7 -1.8
H -0.4 1.3 -1.8
H 0.0 -0.2 -2.6
H 0.4 -2.2 -1.4
H 0.5 -2.2 0.4
H 1.8 -1.5 -0.6
H -1.8 -1.1 0.6
H -1.8 -1.3 -1.2

Product (Å), at 2 kcal/mol:
C -0.0 2.1 0.7
C 0.3 0.6 0.7
N 0.9 0.1 1.7
F 1.6 -2.4 2.5
C -0.2 -0.2 -0.5
C -0.0 0.5 -1.8
C 0.6 -1.6 -0.6
C -1.6 -0.6 -0.3
F -2.5 0.5 -0.3
H -1.1 2.3 0.4
H 0.2 2.5 1.6
H 0.6 2.6 -0.1
H 1.3 -1.5 2.1
H 1.1 0.7 2.4
H 1.0 0.8 -2.0
H -0.7 1.4 -1.8
H -0.3 -0.1 -2.6
H 0.3 -2.1 -1.5
H 0.4 -2.2 0.3
H 1.7 -1.4 -0.6
H -1.8 -1.1 0.7
H -2.0 -1.3 -1.1

Changing bonds at start, saddle and product (Å; atoms numbered as listed): C2-F4 1.43, 2.43, 3.68; N3-H13 1.01, 1.02, 1.67; F4-H13 2.52, 1.99, 0.95


C[C@H]1NC(=O)[C@]1(C)Cl → CC(Cl)=C=O.CC=N (retro-[2+2] cycloaddition)

Reactant (Å):
C -0.0 1.8 0.0
C -0.3 0.5 0.8
N -1.6 -0.1 0.5
C -1.1 -1.3 0.1
O -1.6 -2.4 -0.2
C 0.4 -0.8 0.3
C 1.2 -0.8 -0.9
Cl 1.2 -1.6 1.6
H -0.6 2.6 0.4
H -0.2 1.7 -1.0
H 1.0 2.1 0.2
H -0.2 0.7 1.8
H -2.5 0.2 0.6
H 0.7 -0.3 -1.8
H 2.1 -0.3 -0.8
H 1.4 -1.8 -1.2

Transition state (Å), 58 kcal/mol above it:
C -0.8 2.0 -0.2
C -0.8 1.1 0.9
N -1.4 -0.0 0.9
C -0.7 -0.7 -0.2
O -1.2 -0.9 -1.3
C 0.7 -0.9 0.2
C 1.6 -1.6 -0.8
Cl 1.1 -1.1 1.9
H -1.6 2.8 -0.1
H -0.9 1.5 -1.2
H 0.2 2.6 -0.3
H -0.4 1.5 1.9
H -1.4 -0.6 1.7
H 1.3 -1.4 -1.8
H 2.6 -1.3 -0.6
H 1.6 -2.7 -0.6

Product (Å), at 41 kcal/mol:
C -1.5 2.7 0.3
C -1.3 1.8 1.5
N -1.0 0.6 1.4
C 0.3 -0.9 -1.0
O -0.5 -0.2 -1.6
C 1.2 -1.7 -0.5
C 1.9 -2.7 -1.3
Cl 1.5 -1.6 1.2
H -2.5 3.1 0.3
H -1.3 2.1 -0.6
H -0.8 3.5 0.4
H -1.4 2.3 2.5
H -0.9 0.1 2.3
H 1.6 -2.6 -2.4
H 3.0 -2.5 -1.2
H 1.7 -3.7 -1.0

Bond lengths, start to saddle to product (Å; atoms in order): C2-C6 1.56, 2.60, 4.70; N3-C4 1.37, 1.52, 3.10